Loss of isocyanic acid: 10 computed examples (gas phase, no zero-point energy; products apart; closed-shell steps only; from a machine-learned potential, ±3 kJ/mol)

reaction energy in kJ/mol
CCC(O)(N=C=O)C(=S)Cl>>CCC(=O)C(=S)Cl.N=C=O  41
CS[C@H](N=C=O)[C@H](C)Cl>>CS/C=C(\C)Cl.N=C=O  63
CC1(C(=C=O)C(N)=O)CS1>>CC1(C=C=O)CS1.N=C=O  83
CC1(C(=C=O)C(N)=O)CS1>>CC1(C#CO)CS1.N=C=O  214
NC(=O)c1ccc(C2CCC2)[nH]1>>N=C=O.c1c[nH]c(C2CCC2)c1  99
C=CCc1ccc(C(N)=O)[nH]1>>C=CCc1ccc[nH]1.N=C=O  96
NC(=O)c1ccc(-c2ccco2)[nH]1>>N=C=O.c1c[nH]c(-c2ccco2)c1  94
C=Cc1ccc(C(N)=O)[nH]1>>C=Cc1ccc[nH]1.N=C=O  95
NC(=O)c1ccc[nH]1>>N=C=O.c1cc[nH]c1  96
NC(=O)c1ccc(C(F)F)[nH]1>>FC(F)c1ccc[nH]1.N=C=O  89